[R]CO with hydrogen bromide: computed barriers for 12 substituents R (gas phase, no zero-point energy; reactants and products apart; lowest routes found; machine-learned potential, ±1.8 kJ/mol)

R = isopropenyl: Br.C=C(C)CO → C=C(C)CBr.O

R,barrier / kJ/mol,reaction energy / kJ/mol
isopropenyl,97,-41
2-hydroxyethyl,165,-36
silyl,170,-59
cyclobutyl,180,-43
ethynyl,194,-35
aminomethyl,196,-33
carbamoyl,202,-27
fluoromethyl,205,-32
methoxycarbonyl,212,-18
cyanomethyl,214,-29
fluoro,216,-8
dihydroxyboryl,216,-45